Substituent effects on [R]CC(=O)SC with hydroxyborane (addition), calculated (gas phase, no zero-point energy; relative to separate molecules; lowest routes found; from a machine-learned potential, ±3 kJ/mol)

R = methyl: BO.CCC(=O)SC → CCC(OBO)SC

barrier, reaction energy (kJ/mol)
R = 2-oxopropyl, 77, -162
R = cyclobutyl, 75, -171
R = dihydroxyboryl, 72, -182
R = H, 74, -175
R = methyl, 64, -170
R = trifluoromethoxy, 76, -186